Loss of bromide, calculated reaction energy and barrier (electronic energies, gas phase; relative to separate molecules; products in contact; closed-shell steps only)

(reaction energy, barrier; kJ/mol)
CCNC(C)(CN)C(Br)Br → CC/[NH+]=C(\C)C(Br)CN.[Br-]: -36 ± 3, 187 ± 3
CC(C)=NC=N.CC(Cl)CCBr → C=CC(C)Cl.CC(C)=[NH+]C=N.[Br-]: +4 ± 4, 197 ± 4
CNC1=C(O)CCOCN1Br → C/N=C1/NCOCCC1=[OH+].[Br-]: +128 ± 9, 264 ± 9
C[C@H](N)[C@H](O)Br → CC([NH3+])[C]O.[Br-]: +236 ± 2, 276 ± 2
CCC(C)(Br)N(C)C → C=C(CC)[NH+](C)C.[Br-]: +50 ± 3, 306 ± 2